Calculated reactions (gas phase, no zero-point energy; relative to separate molecules; products in contact; machine-learned potential, ±9 kJ/mol)

ClCO/C=C/[SH:1].NN1[C:2](=O)[P:3]1F → ClCO/C=C/[S-:1].N/[N+]([CH:2]=O)=[P:3]\F (exchange): broken S1-H4, C2-P3; formed H4-C2; reaction energy 7 kJ/mol   Ea = 137 kJ/mol